Computed reactions, easiest found (gas phase, electronic energies; reactants and products apart)

Br.CC(=O)/C=C\B(O)O

| product | barrier (kJ/mol) | reaction energy (kJ/mol) | kind |
|---|---|---|---|
| CC(O)(Br)/C=C\B(O)O | 84 ± 3 | -48 ± 3 | addition |
| C=CC(C)=O.OB(O)Br | 130 ± 3 | -75 ± 3 |  |
| CC(=O)C(Br)CB(O)O | 147 ± 3 | -89 ± 3 | addition |
| C/C(=C/CB(O)O)OBr | 158 ± 9 | 97 ± 3 | addition |